[1,6] hydrogen shift, calculated barrier and reaction energy (gas phase, electronic energies; closed-shell steps only; from a machine-learned potential, ±0.6 kcal/mol)

barrier, reaction energy in kcal/mol
- CC#CS/C=C/C → C=C=[C-]/[S+]=C\CC: 58, 37
- CSC(S)=C=C=C=O → C=[S+]C(S)=C=C=C[O-]: 56, 23
- CC#CC(O)=C=NC → C=C=C=C(O)[C]NC: 55, 24
- CN(C)C#CC(S)=C=O → C=[N+](C)C#C/C(S)=C/[O-]: 67, 22